Easiest reactions found, calculated (electronic energies, gas phase; relative to separate molecules; machine-learned potential, ±3 kJ/mol)

C=C(C)C=C=O.[SiH4]

| product | reaction energy (kJ/mol) | barrier (kJ/mol) |
|---|---|---|
| C/C(=C/C=O)C[SiH3] | -130 | 116 |
| C=C(C)C([SiH3])C=O | -110 | 126 |
| C=C(C)/C=C/O[SiH3] | -176 | 134 |
| CC(C)=CC(=O)[SiH3] | -103 | 152 |
| C/C(=C\C=O)C[SiH3] | -125 | 218 |


O=C=CCc1ccccc1.[SiH4]

| product | reaction energy (kJ/mol) | barrier (kJ/mol) |
|---|---|---|
| O=CC([SiH3])Cc1ccccc1 | -130 | 130 |
| O=C=CCC1=CCC=CC1[SiH3] | 17 | 197 |
| O=C=CC[C@H]1C=C[C@H]([SiH3])C=C1 | 22 | 200 |
| O=C=CCC1=CC([SiH3])C=CC1 | 14 | 203 |
| O=C=CCC1([SiH3])C=CCC=C1 | 24 | 204 |